Substituent effects on [R]C1C=CCC1 with methyl vinyl ether (addition), computed (electronic energies, gas phase; relative to separate molecules; lowest routes found; ±0.8 kcal/mol)

R = aminomethyl: C=COC.NCC1C=CCC1 → COCC[C@@H]1C=CC[C@@H]1CN

R,barrier relative to R = H / kcal/mol,reaction energy / kcal/mol
chloromethyl,-2,-19
ethyl,-2,-19
aminomethyl,-1,-19
H,0,-21
trifluoromethyl,2,-18
(R = H: 45 kcal/mol)